Computed reactions and their energies (gas phase, no zero-point energy; relative to separate molecules; products apart, ions in contact; closed-shell steps only; from a machine-learned potential, ±0.7 kcal/mol)

CO[C:1](C(=O)S[NH2:3])=[O:2]>>CO[C:1]1([OH:2])C(=O)S[NH:3]1
broken N3-H4; formed C1-N3, O2-H4
ΔE = 20.4 kcal/mol

C[O:1][C:2](=O)C(=O)S[NH2:3]>>C[OH:1].O=C1S[NH:3][C:2]1=O
broken O1-C2, N3-H4; formed O1-H4, C2-N3
ΔE = 29.3 kcal/mol

CN1N[CH:2]=C1N=O.N/C=C(/PCl)[OH:1]>>CN1N[CH2:2]C1=[N+]=O.N/C=C(/PCl)[O-:1]
broken O1-H3; formed H3-C2
ΔE = -3.1 kcal/mol

CN1N[CH:3]=C1[N:4]=O.N/[CH:1]=C(/PCl)[OH:2]>>CN1N[CH2:3]/C1=[N+:4](/[O-])[CH:1](N)C(PCl)=[O:2]
broken O2-H5; formed C1-N4, H5-C3
ΔE = -34.1 kcal/mol